Computed reactions and their energies (gas phase, no zero-point energy; products apart; closed-shell steps only; ±3 kJ/mol)

Reactant: C=NCONC(C)SC
Product: CSC(C)N1CNCO1
Reaction energy: -45 kJ/mol

Reactant: C=NCONC(C)SC
Product: C=NCO/N=C/C.CS
Reaction energy: 44 kJ/mol

Reactant: C=NCONC(C)SC
Product: C=NCOSC.CC=N
Reaction energy: -23 kJ/mol